Calculated relative energies of isomers, kJ/mol (gas phase, no zero-point energy; best shapes found)

CSC(=S)CSCl < CSSC1(Cl)CS1 < CSC1(Cl)CSS1 < CSCC1(Cl)SS1 < C/[S+]=C(\Cl)CS[S-]
0, 11 ± 2, 18 ± 2, 19 ± 2, 134 ± 9

CC1=C(S)C(NS)CCO1 < C[C@@]12OCC[C@H](NS)[C@@H]1S2 < C=C[C@@H](NS)[C@H](S)C(C)=O < C=C=C(S)C(CCO)NS
0, 14 ± 3, 34 ± 3, 149 ± 3